Easiest reactions found, calculated (gas phase, no zero-point energy; relative to separate molecules)

Start: C=C1CN1C#N.O/C=C(\O)S
* C[C@@]1([C@H](O)C(O)=S)CN1C#N, ΔE = -221 ± 3 kJ/mol   barrier 67 ± 3 kJ/mol

Start: CN1OC2=C1CCC=C2Cl
* C/N=C1\CCC=C(Cl)C1=O, ΔE = -270 ± 3 kJ/mol   barrier 53 ± 9 kJ/mol
* C=C/C(Cl)=C1/ON(C)C1=C, ΔE = 9 ± 3 kJ/mol   barrier 150 ± 3 kJ/mol
* CN1OC2=C(Cl)C=CCC21, ΔE = -37 ± 3 kJ/mol   barrier 174 ± 3 kJ/mol